Calculated barriers (electronic energies, gas phase; relative to the pair in contact; closed-shell steps only; ±0.7 kcal/mol)

{"reactant": "CS(=O)(=O)/C=C/[N+](=O)[O-].[Cl-]", "reactions_kcal_mol": [{"product": "C#CS(C)(=O)=O.O=NO.[Cl-]", "barrier": 47}]}
{"reactant": "O=[N+]([O-])/C=C/[N+](=O)[O-].[Cl-]", "reactions_kcal_mol": [{"product": "O=[N+]([O-])/C(Cl)=C/N([O-])O", "barrier": 24, "type": "addition"}]}
{"reactant": "CC/C=C\\[N+](=O)[O-].[CH2-]C#N", "reactions_kcal_mol": [{"product": "CC#N.CCC=C=[N+]([O-])[O-]", "barrier": 9, "type": "hydrogen transfer between molecules"}, {"product": "CC/C=C/CC#N.O=N[O-]", "barrier": 37, "type": "substitution at carbon"}, {"product": "C=C=N/C=C/CC.O=N[O-]", "barrier": 47, "type": "substitution at carbon"}]}
{"reactant": "CC(C)/C=C/[N+](=O)[O-].[CH2-]C#N", "reactions_kcal_mol": [{"product": "CC(C)/C=C/CC#N.O=N[O-]", "barrier": 10, "type": "substitution at carbon"}, {"product": "CC(C)/C=C\\CC#N.O=N[O-]", "barrier": 37, "type": "substitution at carbon"}]}
{"reactant": "CC(=O)N/C=C\\[N+](=O)[O-].O=P([O-])(O)O", "reactions_kcal_mol": [{"product": "CC(=O)OP(=O)([O-])O.N/C=C\\[N+](=O)[O-]", "barrier": 31}]}
{"reactant": "N#C/C=C/[N+](=O)[O-].O=P([O-])(O)O", "reactions_kcal_mol": [{"product": "N#C/C=C/N1OOP([O-])(O)(O)O1", "barrier": 70, "type": "[3+2] cycloaddition"}]}